Loss of ethane, calculated (gas phase, electronic energies; products apart; closed-shell steps only; machine-learned potential, ±0.6 kcal/mol)

reaction energy in kcal/mol
C/C=C(/C)PCC → C=CC(C)=P.CC: 21.4
CCC(O)(ON)N(CN)CO → CC.NCN(CO)C(=O)ON: -7.0
CCC(C)(N)NPS → C/C(N)=N/PS.CC: 7.7
CCC(C)PCCN → C/C=P\CCN.CC: 21.2
C=C(N)NC(=N)CC → C=C(N)N=C=N.CC: 24.3
CCC1(N)NNC2(CC2)O1 → CC.N=C1NNC2(CC2)O1: 13.4
CC[C@@H](N)[C@H](C)N → CC.CC(N)C=N: 17.4